Easiest reactions found, calculated (gas phase, electronic energies; relative to the pair in contact; products in contact; ±2 kJ/mol)

N#C/C=C/N=[N-].O

| product | barrier (kJ/mol) | reaction energy (kJ/mol) |
|---|---|---|
| N#C/C=C/N=N.[OH-] | 56 | 36 |